Computed reactions and their energies (gas phase, no zero-point energy; reactants and products apart; closed-shell steps only; from a machine-learned potential)

CC(CN)OCNS
- C=NS.CC(O)CN: ΔE 12.8 ± 0.6 kcal/mol
- C[C-](C[NH3+])OCNS: ΔE 65.5 ± 0.6 kcal/mol  ([1,3] hydrogen shift)
- C/C=C/N.OCNS: ΔE 14.1 ± 0.6 kcal/mol
- C=N.CC(CN)OS: ΔE 25.2 ± 0.6 kcal/mol

C=C(C)C(O)COCC
- CCOCC(C)(C)C=O: ΔE -9.2 ± 0.4 kcal/mol
- C=C(C)C(=C)O.CCO: ΔE 10.0 ± 0.4 kcal/mol  (loss of ethanol)
- CCOCC(=O)C(C)C: ΔE -11.8 ± 0.4 kcal/mol
- CCOC/C=C(/C)CO: ΔE 5.0 ± 0.4 kcal/mol  ([1,3] shift of a group)
- C=CC.CCOCC=O: ΔE 19.3 ± 0.4 kcal/mol  (loss of propene)
- C=C(C)C=O.CCOC: ΔE 13.4 ± 0.4 kcal/mol
- C[C@@H]1CCCOC[C@H]1O: ΔE -11.8 ± 0.4 kcal/mol

C/C(O)=C(/N)C(C)(O)O
- CC(=O)/C(N)=C(\C)O.O: ΔE 2.3 ± 0.6 kcal/mol  (loss of water)
- C.C/C(O)=C(/N)C(=O)O: ΔE -9.3 ± 0.6 kcal/mol  (loss of methane)
- C=C(O)C(=N)C(C)(O)O.[H][H]: ΔE 35.3 ± 0.6 kcal/mol  (loss of hydrogen)

C=C1N=CP1/C(C)=C\Cl
- C=C=N/C=P/C(C)=C\Cl: ΔE 8.5 ± 0.6 kcal/mol  (ring opening)
- C=C=N/C=P\C(C)=C/Cl: ΔE 8.8 ± 0.6 kcal/mol  (ring opening)
- C=C1[N-][C@@H]2[C@@H](Cl)C(C)=[P+]12: ΔE 45.3 ± 2.1 kcal/mol  (ring closure (ring of 4))
- C[C@@]12[C@H](Cl)CC3=N[C@@H]1P32: ΔE 19.0 ± 0.6 kcal/mol
- C/C(=C/Cl)CC1=NC=P1: ΔE 19.3 ± 0.6 kcal/mol  ([1,5] shift of a group)

CC1SC1(C)C.CCCSSC
- CCCC(C)(C)C(C)SSSC: ΔE -24.3 ± 0.8 kcal/mol

C=C1PC(=C)S1.O=NCC(=O)Cl
- C=C1PC(C)(O/N=C/C(=O)Cl)S1: ΔE -34.0 ± 0.8 kcal/mol  (addition)
- C=C1PC(C)(O/C(Cl)=C/N=O)S1: ΔE -1.9 ± 0.8 kcal/mol  (addition)
- C=C1PC(CO/C(Cl)=C\N=O)S1: ΔE -1.0 ± 0.8 kcal/mol  (addition)

CNC(C)C#N
- C/C=N\C.[C-]#[NH+]: ΔE 40.3 ± 0.4 kcal/mol
- C=N.CC=C=N: ΔE 43.1 ± 0.4 kcal/mol
- C=CC#N.CN: ΔE 20.8 ± 0.4 kcal/mol  (loss of methylamine)

CC(C)(C)C(=N)P
- CC(C)(C)C#N.P: ΔE 3.2 ± 0.5 kcal/mol
- CC(C)(C)C1NP1: ΔE 2.4 ± 0.5 kcal/mol
- CC(C)(C)C(N)=P: ΔE -3.8 ± 0.5 kcal/mol  ([1,3] hydrogen shift)
- CNC(P)=C(C)C: ΔE 10.8 ± 0.5 kcal/mol  ([1,3] shift of a group)